Computed activation energies (gas phase, electronic energies; machine-learned potential, ±0.7 kcal/mol)

Reactant: F[B-](F)(F)/[O+]=C/C1CCC1
Product: FB(F)OC(F)C1CCC1
Barrier: 26.6 kcal/mol

Reactant: F[B-](F)(F)/[O+]=C/C1CCC1
Product: F[B-](F)(F)[O+]1[C@@H]2CCC[C@@H]21
Barrier: 51.6 kcal/mol

Reactant: F[B-](F)(F)/[O+]=C/C1CCC1
Product: C=CC/C=C\[OH+][B-](F)(F)F
Barrier: 52.3 kcal/mol

Reactant: F[B-](F)(F)/[O+]=C/C1CCC1
Product: F.O=C(B(F)F)C1CCC1
Barrier: 66.6 kcal/mol